Partners for CSC(C)=O: lowest calculated barriers found (electronic energies, gas phase; reactants and products apart; ±0.6 kcal/mol)

| partner | products | barrier (kcal/mol) | reaction energy (kcal/mol) |
|---|---|---|---|
| acetic acid | CSC(C)(O)OC(C)=O | 16.5 | 1.9 |
| formonitrile oxide | CS/C=N\OC(C)=O | 19.9 | -33.0 |
| methyl hydroperoxide | CC(=O)S(C)=O.CO | 33.1 | -33.3 |
| pyrrole | CS[C@]1(C)O[C@H]2C=C[C@@H]1N2 | 37.0 | 23.3 |
| hydrogen cyanide | C=C(OC=N)SC | 44.2 | 14.7 |